Computed reactions and their energies (electronic energies, gas phase; products apart; closed-shell steps only; ±0.7 kcal/mol)

reactant: C=C(CS)C1OS1
product: C=C(CS)C(=O)S
reaction energy: -38.3 kcal/mol

reactant: C=C(CS)C1OS1
product: C[C@]1([C@@H]2OS2)CS1
reaction energy: -5.0 kcal/mol

reactant: C=C(CS)C1OS1
product: C[C@]1([C@H]2OS2)CS1
reaction energy: -4.9 kcal/mol


reactant: CN(C)SCCN
product: C=CSN(C)C.N
reaction energy: 14.6 kcal/mol

reactant: CN(C)SCCN
product: C=N.CSN(C)C
reaction energy: 22.9 kcal/mol

reactant: CN(C)SCCN
product: CN(C)S/C=C\N.[H][H]
reaction energy: 26.3 kcal/mol


reactant: CC1(N)C[SiH2]C/C(=C/O)N1N
product: CC1(N)C[SiH2]CC(C=O)=N1.N
reaction energy: -18.6 kcal/mol

reactant: CC1(N)C[SiH2]C/C(=C/O)N1N
product: CC(=N)C[SiH2]C/C(CO)=N/N
reaction energy: -1.3 kcal/mol

reactant: CC1(N)C[SiH2]C/C(=C/O)N1N
product: C=C(N)C[SiH2]C/C(CO)=N/N
reaction energy: 8.1 kcal/mol

reactant: CC1(N)C[SiH2]C/C(=C/O)N1N
product: CC(=N)C[SiH2]C/C(=C/O)NN
reaction energy: 4.5 kcal/mol


reactant: C=C1CCCB1C(C)(C)Cl
product: C=C1CCCC(C)(C)B1Cl
reaction energy: -30.7 kcal/mol

reactant: C=C1CCCB1C(C)(C)Cl
product: C=C1CCCB(Cl)C1(C)C
reaction energy: -29.6 kcal/mol

reactant: C=C1CCCB1C(C)(C)Cl
product: C=CCC(=C)BC(C)(C)Cl
reaction energy: 25.0 kcal/mol

reactant: C=C1CCCB1C(C)(C)Cl
product: C=CCC/C=B/C(C)(C)Cl
reaction energy: 45.4 kcal/mol

reactant: C=C1CCCB1C(C)(C)Cl
product: C#CCCCBC(C)(C)Cl
reaction energy: 34.9 kcal/mol

reactant: C=C1CCCB1C(C)(C)Cl
product: C=C=CCCBC(C)(C)Cl
reaction energy: 35.4 kcal/mol

reactant: C=C1CCCB1C(C)(C)Cl
product: C=CB(C(=C)C)C(C)(C)Cl
reaction energy: 14.4 kcal/mol